Reactions found by calculation (gas phase, electronic energies; relative to separate molecules; products apart, ions in contact; closed-shell steps only)

reactant: CC(C)(C)[CH:1](C)[Br:2].O[NH2:3]
product: CC(C)(C)[CH:1](C)[NH2+:3]O.[Br-:2]
bonds: broken C1-Br2; formed C1-N3
barrier: 46.2 ± 0.7 kcal/mol
reaction energy: -14.6 ± 0.7 kcal/mol

reactant: CN[C@H]([C@@H](C)[C:2](=O)[Cl:3])[SiH3:1]
product: CN[C@H]([C@@H](C)[CH:2]=O)[SiH2:1][Cl:3]
bonds: broken Si1-H4, C2-Cl3; formed Si1-Cl3, C2-H4
barrier: 37.0 ± 0.6 kcal/mol
reaction energy: -26.9 ± 0.6 kcal/mol

reactant: C[NH:1][C@@H:2]([SiH3])[C@@H:3](C)C(Cl)=[O:4]
product: C/[CH:3]=C(\Cl)[OH:4].C/[N:1]=[CH:2]\[SiH3]
bonds: broken N1-H5, C2-C3; formed O4-H5
barrier: 40.4 ± 0.6 kcal/mol
reaction energy: 37.8 ± 0.6 kcal/mol

reactant: CN[C@@H]([SiH3])[C@@H:1](C)[C:2](=O)[Cl:3]
product: CNC([SiH3])[C:1](C)=[C:2]=O.[ClH:3]
bonds: broken C1-H4, C2-Cl3; formed Cl3-H4
barrier: 43.4 ± 0.6 kcal/mol
reaction energy: 27.8 ± 0.6 kcal/mol

reactant: CN[C@@H]([SiH3])[C@@H:1](C)C(Cl)=[O:2]
product: CNC([SiH3])/[C:1](C)=C(/Cl)[OH:2]
bonds: broken C1-H3; formed O2-H3
barrier: 45.5 ± 0.6 kcal/mol
reaction energy: 10.0 ± 0.6 kcal/mol

reactant: C[C@H]([C@H]([SiH3])[NH:1]C)[C:2](Cl)=[O:3]
product: C[C@@H]1[C@H]([SiH3])[N:1](C)[C@@:2]1(Cl)[OH:3]
bonds: broken N1-H4; formed N1-C2, O3-H4
barrier: 48.2 ± 0.6 kcal/mol
reaction energy: 13.6 ± 0.6 kcal/mol

reactant: CN[C@H]([C@@H](C)[C:2](Cl)=[O:3])[SiH3:1]
product: CN[C@@H]1[C@@H](C)[C@@H:2](Cl)[O:3][SiH2:1]1
bonds: broken Si1-H4; formed Si1-O3, C2-H4
barrier: 50.2 ± 0.6 kcal/mol
reaction energy: -27.2 ± 0.6 kcal/mol

reactant: CC(Br)[C:1](C)=[CH2:2].[O+](=[O:3])[O-:4]
product: C[C@H](Br)[C@:1]1(C)[CH2:2][O:4]O[O:3]1
bonds: formed C1-O3, C2-O4
barrier: 2.6 ± 0.7 kcal/mol
reaction energy: -56.8 ± 0.7 kcal/mol

reactant: CC(Br)[C:1](C)=[CH2:2].[O+](=[O:3])[O-:4]
product: C[C@@H](Br)[C@:1]1(C)[CH2:2][O:3]O[O:4]1
bonds: formed C1-O4, C2-O3
barrier: 6.1 ± 0.6 kcal/mol
reaction energy: -57.9 ± 0.6 kcal/mol

reactant: C=C(C)[CH:1](C)Br.[O+](=[O:2])[O-:3]
product: C=C(C)[C:1](C)(Br)[O:2]O[OH:3]
bonds: broken C1-H4; formed C1-O2, H4-O3
barrier: 19.6 ± 2.1 kcal/mol
reaction energy: -46.3 ± 0.7 kcal/mol